Calculated relative energies of isomers, kJ/mol (gas phase, no zero-point energy; best shapes found)

C=C(O)C(=C)/C(O)=N/C=N/N < CC1(/C(O)=N/C=N/N)CC1=O < C=C1OC1(C)C(=O)/N=C\NN < C=C1OC1(C)/C(O)=N/C=N/N < C=C1OC1(C)/C(O)=N/[C-]=N/[NH3+]
0, 62 ± 3, 94 ± 3, 108 ± 3, 329 ± 3

C=C(/C=N/Cl)N=O < [O-]N(Cl)C1=[N+]=CC1 < O=N[C@@]12C[C@@H]1N2Cl
0, 43 ± 2, 191 ± 2

C/N=C/C=N < CN1C=CN1 < C[N+]1=CC[N-]1 < CN1C[C]N1
0, 174 ± 2, 224 ± 2, 293 ± 2

NOCOC(S)CN=C=S < NOCOC1(S)CNC1=S < NOCOC1(S)CN=C1S < C=N/C(S)=C(\S)OCON
0, 46 ± 3, 93 ± 3, 105 ± 3

C=CC(=C)C(=S)OCN(C)C < C=C=C(C)C(=S)OCN(C)C < C=C1C(C)=C([S-])OC[N+]1(C)C < C=C1C/C1=C(\S)OCN(C)C
0, 49 ± 3, 58 ± 3, 175 ± 3

C[C@@](O)(F)[C@@H](S)NO < C[C@](O)(S)[C@H](F)NO < C[C@@](O)(F)[C@@H]([S-])[NH2+]O
0, 35 ± 2, 46 ± 2

C=C[C@@H]1CS[C@@](C)(O)C1 < CC1=C[C@@H](CS)[C@H](C)O1 < C=CC(CS)CC(C)=O < C=C1CC(CS)CCO1 < C=CC(CS)CC(=C)O < C=CC(/C=C(/C)O)CS
0, 11 ± 3, 30 ± 3, 34 ± 3, 77 ± 3, 80 ± 3

C/C=N\C/C=C(\O)C#N < C[C@@H]1NC[C@H]1C(=O)C#N < CC1NC/C1=C(/O)C#N < C[C@H]1[C@H]2CN1C(=N)C2=O < C/C=[NH+]/C/C=C(/[O-])C#N
0, 26 ± 3, 62 ± 3, 80 ± 3, 104 ± 3

ClC1=NCSC1 < ClCC1=NCS1 < C=NCC(=S)Cl < ClC12CN1CS2
0, 69 ± 2, 99 ± 2, 175 ± 2

CC(C=O)[SiH2]N < CC([SiH3])C(N)=O < C/C=C(/N)O[SiH3] < CC([SiH3])C(=N)O < C/C([SiH3])=C(\N)O
0, 27 ± 2, 35 ± 2, 74 ± 2, 105 ± 2